Loss of hydrogen fluoride, calculated (gas phase, electronic energies; closed-shell steps only; ±3 kJ/mol)

(barrier; kJ/mol)
C=C/C=C(\CF)C(=O)C(F)(F)F | C=C=CC(=C)C(=O)C(F)(F)F.F | 291
N=C1ONCC1(N)F | F.N=C1CNOC1=N | 216
C=C(F)/C(N)=N\S | C=C=C(N)N=S.F | 257
CC/C([SiH3])=C(/C)CC(C)F | C=CC/C(C)=C(/[SiH3])CC.F | 251
C[C@](N)(F)[C@](O)(F)C#CCS | CC(N)(F)C(=O)C#CCS.F | 193